Easiest reactions found, calculated (gas phase, electronic energies; products apart; closed-shell steps only; from a machine-learned potential)

From CN(O)C(C)(O)SCN=O
  CN(SCN=O)C(C)(O)O   barrier 54.8 ± 0.7 kcal/mol   ΔE -29.0 ± 0.7 kcal/mol
  CN(O)C(C)(O)S/C=N/O   barrier 62.6 ± 0.7 kcal/mol   ΔE -14.4 ± 0.7 kcal/mol
  C=NC(C)(O)SCN=O.O   barrier 63.0 ± 0.8 kcal/mol   ΔE -18.9 ± 0.7 kcal/mol
  C=C(SCN=O)N(C)O.O   barrier 65.8 ± 0.7 kcal/mol   ΔE 18.9 ± 0.7 kcal/mol
  C.CC(O)(N=O)SCN=O   barrier 108.2 ± 0.7 kcal/mol   ΔE 22.4 ± 0.7 kcal/mol

* * *

From CC(CN=O)C(C)(C)F
  C=CC(C)(C)F.C=NO   barrier 50.1 ± 0.6 kcal/mol   ΔE 12.7 ± 0.6 kcal/mol
  CC(C)=C(C)CN=O.F   barrier 59.1 ± 0.6 kcal/mol   ΔE 16.7 ± 0.6 kcal/mol
  C=C(C)C(C)CN=O.F   barrier 59.3 ± 0.6 kcal/mol   ΔE 18.4 ± 0.6 kcal/mol
  CC(/C=N/O)C(C)(C)F   barrier 61.6 ± 0.6 kcal/mol   ΔE -16.0 ± 0.6 kcal/mol

* * *

From O=C(Br)O[Si@]12C[C@H]1C2
  C=C/C=[SiH]\OC(=O)Br   barrier 43.2 ± 0.6 kcal/mol   ΔE 15.9 ± 0.6 kcal/mol

* * *

From CCC/C(N)=C(/CC)C(C)C
  C=C.C=C(N)C(CC)C(C)C   barrier 60.6 ± 0.8 kcal/mol   ΔE 26.3 ± 0.8 kcal/mol
  C.C=C(C(=N)CCC)C(C)C   barrier 68.3 ± 0.8 kcal/mol   ΔE 14.7 ± 0.8 kcal/mol
  CCCC(=N)C(CC)C(C)C   barrier 70.2 ± 0.8 kcal/mol   ΔE -3.9 ± 0.8 kcal/mol

* * *

From C=C/C(=C\C)C1=C(C)CS1
  C=C/C(=C\C)C(=S)C(=C)C   barrier 27.2 ± 0.7 kcal/mol   ΔE -0.5 ± 0.7 kcal/mol
  C=C/C(CC)=C1\SCC1=C   barrier 40.6 ± 0.7 kcal/mol   ΔE -1.2 ± 0.7 kcal/mol
  C=CC1(C2=C(C)CS2)CC1   barrier 68.7 ± 0.7 kcal/mol   ΔE 10.5 ± 0.7 kcal/mol
  C=C/C(C#CC)=C\C.C=S   barrier 82.7 ± 2.1 kcal/mol   ΔE 41.2 ± 0.7 kcal/mol

* * *

From COC(=N)Cc1ccccc1
  CO.N#CCc1ccccc1   barrier 66.4 ± 0.8 kcal/mol   ΔE 14.4 ± 0.8 kcal/mol
  CO/C(N)=C/c1ccccc1   barrier 71.7 ± 0.8 kcal/mol   ΔE 9.0 ± 0.8 kcal/mol
  C=C1C=CC=CC1.COC#N   barrier 75.5 ± 0.8 kcal/mol   ΔE 60.9 ± 0.8 kcal/mol
  CO.N=C=Cc1ccccc1   barrier 85.5 ± 0.8 kcal/mol   ΔE 37.1 ± 0.8 kcal/mol
  COC(=N)/C=C1/C=CC=CC1   barrier 95.5 ± 0.8 kcal/mol   ΔE 29.7 ± 0.8 kcal/mol
  COC1=NC2(C=CC=CC2)C1   barrier 101.7 ± 2.2 kcal/mol   ΔE 43.1 ± 0.8 kcal/mol
  COC#N.Cc1ccccc1   barrier 104.5 ± 0.8 kcal/mol   ΔE 28.8 ± 0.8 kcal/mol